Calculated reactions, lowest barriers found (electronic energies, gas phase; relative to separate molecules; products apart, ions in contact; closed-shell steps only)

**CO[C@]1(Cl)C(=O)[C@@H]2CCN1C2**

| product | barrier (kcal/mol) | reaction energy (kcal/mol) | kind |
|---|---|---|---|
| C=O.OC1=C(Cl)N2CCC1C2 | 71.7 ± 0.8 | 29.2 ± 0.8 | loss of formaldehyde |
| C[O-].O=C1C(Cl)=[N+]2CCC1C2 | 83.4 ± 2.2 | 80.9 ± 2.2 | dissociation |
| COC(Cl)(C=O)N1C=CCC1 | 88.3 ± 0.8 | 9.9 ± 0.8 |  |
| CC(=O)C1CCN(C(=O)Cl)C1 | 95.7 ± 2.1 | -35.8 ± 0.8 |  |

**CCC1SSC(=N)S1**

| product | barrier (kcal/mol) | reaction energy (kcal/mol) | kind |
|---|---|---|---|
| CCC=S=S.N=C=S | 38.5 ± 0.6 | 28.0 ± 0.6 | retro-[3+2] cycloaddition |
| CCC(S)SSC#N | 61.5 ± 0.6 | 7.9 ± 0.6 |  |
| C/C=C\SSC(N)=S | 61.8 ± 0.6 | 2.0 ± 0.6 |  |
| CCC(=S)SC(=N)S | 74.3 ± 2.1 | 16.4 ± 0.6 |  |
| CCC(=S)SC(N)=S | 82.1 ± 0.6 | 1.0 ± 0.6 |  |
| N[C@]12CC[C@H](SS1)S2 | 97.1 ± 0.6 | -2.6 ± 0.6 |  |

**BrC1CCN=N1.C#CSCC=O**

| product | barrier (kcal/mol) | reaction energy (kcal/mol) | kind |
|---|---|---|---|
| C=C(SCC=O)N1N=CCC1Br | 32.9 ± 0.8 | -45.1 ± 0.8 | addition |
| C=C(SCC=O)N1CCC(Br)=N1 | 35.2 ± 0.8 | -40.6 ± 0.8 | addition |
| O=CCS/C=C/N1N=CCC1Br | 36.6 ± 0.8 | -46.7 ± 0.8 | addition |
| O=CCN1CCC(Br)N1C=C=S | 54.5 ± 0.8 | -18.4 ± 0.8 |  |

**CC(F)(CN)C(=O)F**

| product | barrier (kcal/mol) | reaction energy (kcal/mol) | kind |
|---|---|---|---|
| CC1(F)CNC1=O.F | 46.2 ± 0.6 | 15.8 ± 0.6 | loss of hydrogen fluoride |
| C/C(F)=C(/O)F.C=N | 54.0 ± 0.6 | 49.8 ± 0.6 |  |
| C[C@]1(F)CN[C@]1(O)F | 56.1 ± 0.6 | 16.2 ± 0.6 |  |
| C=C(CN)C(=O)F.F | 62.1 ± 0.6 | 13.4 ± 0.6 | loss of hydrogen fluoride |
| C/C(=C\N)C(=O)F.F | 64.6 ± 0.6 | 0.8 ± 0.6 | loss of hydrogen fluoride |
| C/C(=C/N)C(=O)F.F | 66.7 ± 0.6 | -1.6 ± 0.6 | loss of hydrogen fluoride |
| CC(F)(CF)C(N)=O | 86.0 ± 0.6 | -6.6 ± 0.6 |  |
| CC(F)(F)CN.[C-]#[O+] | 90.6 ± 0.6 | 6.2 ± 0.6 | loss of carbon monoxide |

**CC#C[C@H]1C(=O)NC(=O)[C@@H]1S**

| product | barrier (kcal/mol) | reaction energy (kcal/mol) | kind |
|---|---|---|---|
| CC#C[C@H]1C(=O)N[C@]2(O)S[C@H]12 | 33.1 ± 0.8 | 21.8 ± 0.8 |  |
| CC#CCC(=O)NC(=O)C=S | 83.5 ± 0.8 | 22.6 ± 0.8 |  |
| CC1=C=C2[C@@H](S)C(=O)N[C@@H]2O1 | 90.8 ± 0.8 | 52.3 ± 0.8 |  |
| C=C=C=CC(S)C(=O)NC=O | 92.5 ± 0.8 | 36.2 ± 0.8 |  |
| CC#CCC(S)C(=O)N=C=O | 107.4 ± 0.8 | 15.5 ± 0.8 |  |

**CCC(O)(CC)OCP**

| product | barrier (kcal/mol) | reaction energy (kcal/mol) | kind |
|---|---|---|---|
| CCC(=O)CC.OCP | 44.5 ± 0.6 | 8.8 ± 0.6 |  |
| C=P.CCC(O)(O)CC | 51.9 ± 0.6 | 11.3 ± 0.6 |  |
| C/C=C(\CC)OCP.O | 66.3 ± 0.6 | 17.4 ± 0.6 | loss of water |
| CCC1(CC)OCPO1.[H][H] | 73.7 ± 0.6 | 6.2 ± 0.6 | loss of hydrogen |
| CC.CCC(=O)OCP | 81.7 ± 0.6 | -3.8 ± 0.6 | loss of ethane |

**CC1=C(CS)[C@H](C)O[C@@H](C)O1**

| product | barrier (kcal/mol) | reaction energy (kcal/mol) | kind |
|---|---|---|---|
| C=C1O[C@H](C)O[C@@H](C)C1=C.S | 51.5 ± 0.8 | 26.6 ± 0.8 | loss of hydrogen sulfide |
| C[C@@H]1O[C@@H](C)[C@H]2CS[C@]2(C)O1 | 54.8 ± 0.8 | 19.2 ± 0.8 |  |
| C=CO[C@@H](C)[C@@H](CS)C(C)=O | 57.5 ± 0.8 | 11.7 ± 0.8 |  |
| C=COC(C)/C(CS)=C(/C)O | 65.4 ± 0.8 | 17.3 ± 0.8 |  |
| C[C@H]1O[C@@H](C)[C@]2(CS)C[C@@H]2O1 | 90.3 ± 0.8 | 20.2 ± 0.8 |  |

**C/C=N\SC(C)(C)CC**

| product | barrier (kcal/mol) | reaction energy (kcal/mol) | kind |
|---|---|---|---|
| C/C=N\S.CC=C(C)C | 60.9 ± 0.6 | 25.7 ± 0.6 |  |
| C=C(C)CC.CCN=S | 63.1 ± 0.6 | 44.1 ± 2.1 |  |
| C/C=N\S.C=C(C)CC | 68.1 ± 0.6 | 26.8 ± 0.6 |  |